Isomers, calculated energies in kcal/mol (electronic energies, gas phase; best shapes found; machine-learned potential, ±0.5 kcal/mol)

N[C@@H]1[C@H]2C[SiH2]N1C2  0.0
N=C=NCCC[SiH3]  1.2
N=C1NCC1C[SiH3]  4.1
NC1=NCC1C[SiH3]  5.3
NC1=C(C[SiH3])CN1  17.9

---

C=N/C(CCN)=C(\C)N  0.0
C=C(N)/C(CCN)=N\C  0.7
CC1(N)CN=C1CCN  4.8